Computed reactions and their energies (gas phase, no zero-point energy; products apart; closed-shell steps only; ±0.4 kcal/mol)

reaction, reaction energy (kcal/mol)
CO/C=C/Br -> CC(Br)C=O | -21.9
CO/C=C/Br -> C[OH+]/C=[C-]/Br | 76.5
CO/C=C/Br -> BrC1COC1 | 2.1
CO/C=C/Br -> Br.C#COC | 40.2
CP(C)/C=C/Br -> C=P(C)=CCBr | 31.7
CP(C)/C=C/Br -> Br.C#CP(C)C | 28.8
C=CBr -> Br.C#C | 32.5